Isomers, calculated energies in kcal/mol (electronic energies, gas phase; best shapes found; ±0.6 kcal/mol)

| isomer | energy |
|---|---|
| O[C@H]1P[C@@H]2CN[C@H]1O2 | 0.0 |
| P[C@@H]1O[C@@H]2CN[C@H]1O2 | 7.8 |
| P[C@@H]1O[C@H]2CO[C@@H]1N2 | 12.4 |
| O[C@@H](P)[C@H]1NC=CO1 | 16.1 |
| [O-]/C=C\[NH+]=C/C(O)P | 28.2 |

| isomer | energy |
|---|---|
| BC[Si](=S)C(=C=C)C/C=C/C | 0.0 |
| BC[Si@@]12S[C@@H](C)[C@@H]1CC2=C=C | 2.7 |
| B/C=[Si]1/S[C@@H](C)[C@@H]1CC#CC | 11.6 |
| BC[Si@@H]1C(=C=C)C[C@H]1C(C)=S | 24.9 |
| BC[Si](=C=C=C)SC(C)C=C | 32.6 |

| isomer | energy |
|---|---|
| C[C@@]1(N)NO[C@@H](N)N1 | 0.0 |
| CC(N)(NO)NC=N | 4.3 |
| CC(=N)NOC(N)N | 6.3 |
| CC(N)(/N=C/N)[NH2+][O-] | 19.5 |
| CC(N)(N=O)NCN | 24.7 |

| isomer | energy |
|---|---|
| C=C1SC(F)(Br)/C1=C/C | 0.0 |
| C=CC1=C(C)SC1(F)Br | 0.6 |
| C=C1SC(F)=C1C(C)Br | 2.6 |
| C[C@@H]1CC2=C1[C@](F)(Br)S2 | 37.9 |

| isomer | energy |
|---|---|
| O=C[C@H]1C[C@H]1CCBO | 0.0 |
| BC/C=C/CCC(=O)O | 20.9 |
| BCC[C@@H]1C[C@@H]1C(=O)O | 28.3 |
| BC/C=C\CC=C(O)O | 47.6 |
| BCCC1CC1=C(O)O | 67.3 |

| isomer | energy |
|---|---|
| C[C@@H](O)[C@@]1(C(N)=O)NO1 | 0.0 |
| C/C(O)=C(\NO)C(=N)O | 0.5 |
| C[C@@H](O)[C@@]1(C(=N)O)NO1 | 13.9 |
| C[C@@H](O)[C@]12ON1[C@]2(N)O | 45.3 |